[R]COC (loss of methane): computed barriers for 13 substituents R (electronic energies, gas phase; products apart; closed-shell steps only; lowest routes found; machine-learned potential)

R = 4-fluorophenyl: COCc1ccc(F)cc1 → C.O=Cc1ccc(F)cc1

R,barrier / eV,reaction energy / eV
4-(trifluoromethyl)phenyl,3.90 ± 0.10,-0.15 ± 0.04
4-methoxyphenyl,3.82 ± 0.09,-0.27 ± 0.02
benzyl,3.87 ± 0.09,-0.04 ± 0.02
difluoromethyl,3.86 ± 0.09,0.22 ± 0.02
chloro,3.81 ± 0.09,-0.17 ± 0.01
4-fluorophenyl,3.82 ± 0.09,-0.22 ± 0.03
methoxy,3.88 ± 0.09,-0.72 ± 0.01
bromo,3.80 ± 0.09,-0.12 ± 0.01
phenyl,3.82 ± 0.09,-0.21 ± 0.02
fluoro,3.77 ± 0.09,-0.39 ± 0.01
2-thienyl,3.87 ± 0.09,-0.22 ± 0.02
mercapto,3.87 ± 0.09,-0.27 ± 0.01
trifluoromethoxy,3.82 ± 0.09,-0.34 ± 0.02